Easiest calculated reactions found for COC(=O)CCF, by partner (gas phase, no zero-point energy; relative to separate molecules; from a machine-learned potential, ±0.8 kcal/mol)

- hydrogen bromide → COC(O)(Br)CCF (barrier 17 kcal/mol, reaction energy 2 kcal/mol)
- hydrogen chloride → COC(O)(Cl)CCF (barrier 23 kcal/mol, reaction energy 5 kcal/mol)
- vinyl alcohol → COC(O)(CC=O)CCF (barrier 27 kcal/mol, reaction energy -6 kcal/mol)
- phosphaethene → CO/C(=C/CF)OPC (barrier 30 kcal/mol, reaction energy -9 kcal/mol)
- phenol → CO[C@@](O)(CCF)[C@H]1C=CC=CC1=O (barrier 35 kcal/mol, reaction energy 22 kcal/mol)
- 2-methoxybutadiene → C=CC(C)(OC)O/C(=C\CF)OC (barrier 41 kcal/mol, reaction energy 14 kcal/mol)
- silane → COC(CCF)O[SiH3] (barrier 42 kcal/mol, reaction energy -23 kcal/mol)
- pyrrole → CO[C@@]1(CCF)O[C@H]2C=C[C@@H]1N2 (barrier 42 kcal/mol, reaction energy 32 kcal/mol)
- imidazole → CO[C@@](O)(CCF)[C@@H]1C=NC=N1 (barrier 45 kcal/mol, reaction energy 18 kcal/mol)
- cyclopentadiene → COC(=O)[C@@H](CF)[C@@H]1C=CCC1 (barrier 48 kcal/mol, reaction energy -19 kcal/mol)